Calculated reactions (electronic energies, gas phase; relative to separate molecules; ±0.03 eV)

{
 "reactant": "CN(N)C#CCOC(N)(O)[SiH3]",
 "reactions_ev": [
  {
   "product": "CN(N)C#CCOC(=O)[SiH3].N",
   "barrier": 1.61,
   "type": "loss of ammonia"
  },
  {
   "product": "CN(N)C#CCOC(=N)[SiH3].O",
   "barrier": 1.94,
   "type": "loss of water"
  },
  {
   "product": "CN(N)C#CCO.N=C(O)[SiH3]",
   "barrier": 2.13
  },
  {
   "product": "C[N+](=N)/[C-]=C/COC(N)(O)[SiH3]",
   "barrier": 2.6,
   "type": "[1,4] hydrogen shift"
  }
 ]
}

{
 "reactant": "C/C=C1\\NS1.CN=C1CC1",
 "reactions_ev": [
  {
   "product": "CNC1(C(C)C2=NS2)CC1",
   "barrier": 0.78,
   "type": "addition"
  },
  {
   "product": "C/C=C1/SN1/C(CC)=N\\C",
   "barrier": 1.78
  }
 ]
}

{
 "reactant": "CC1C=C(N)C1(C)C",
 "reactions_ev": [
  {
   "product": "C/C=C\\C(N)=C(C)C",
   "barrier": 1.77,
   "type": "ring opening"
  },
  {
   "product": "CC1CC(=N)C1(C)C",
   "barrier": 3.36,
   "type": "[1,3] hydrogen shift"
  },
  {
   "product": "CC(C)C(C)C=C=N",
   "barrier": 3.96
  }
 ]
}

{
 "reactant": "O=C(Cl)N1COC1",
 "reactions_ev": [
  {
   "product": "C=NC(=O)Cl.C=O",
   "barrier": 2.06,
   "type": "retro-[2+2] cycloaddition"
  },
  {
   "product": "O=C=NCOCCl",
   "barrier": 2.86
  }
 ]
}